Computed activation energies (gas phase, no zero-point energy; relative to separate molecules; machine-learned potential)

C=CCCS.C=[N+](C)[O-]
→ C=CCCSCN(C)O: barrier 59 ± 3 kJ/mol
→ C=CCC(S)CN(C)O: barrier 182 ± 3 kJ/mol
→ C=NC.SCCC1CO1: barrier 200 ± 9 kJ/mol
→ C=CCC[SH]=O.C=NC: barrier 212 ± 3 kJ/mol

---

CN(N)CCN.O=CONS
→ CN(N)CCNC=O.ONS: barrier 117 ± 3 kJ/mol

---

C=C(S)C1=NC1.CC(Cl)=C1CC1
→ CC1(Cl)[SH+]/C(=C2/C[N-]2)CC12CC2: barrier 83 ± 4 kJ/mol
→ CC(Cl)(CC(=S)C1=NC1)C1CC1: barrier 93 ± 4 kJ/mol
→ C=C(S)C1CN1C1(C(=C)Cl)CC1: barrier 96 ± 4 kJ/mol
→ C=C(Cl)C1(C(C)(S)C2=NC2)CC1: barrier 129 ± 4 kJ/mol
→ C=C(S)[C@]1([C@](C)(Cl)C2=CC2)CN1: barrier 153 ± 4 kJ/mol
→ C=C(S)[C@]1([C@](C)(Cl)C2CC2)C=N1: barrier 158 ± 4 kJ/mol
→ C=C(SC1(C(C)Cl)CC1)C1=NC1: barrier 206 ± 9 kJ/mol

---

C=CC(=C)C.[N-]=[N+]=NCC1CC1
→ C=CC1(C)CN(CC2CC2)N=N1: barrier 87 ± 4 kJ/mol
→ C=C(C)C1CN1CC1CC1.N#N: barrier 208 ± 9 kJ/mol